Calculated reaction energies (electronic energies, gas phase; products apart; closed-shell steps only; ±0.6 kcal/mol)

CSN(C)CC(C)Cl

| product | reaction energy (kcal/mol) | kind |
|---|---|---|
| C=S.CNCC(C)Cl | 18.4 |  |
| C/C=C/N(C)SC.Cl | 16.8 | loss of hydrogen chloride |
| C=CCN(C)SC.Cl | 22.3 | loss of hydrogen chloride |


CC(F)CCC=N

| product | reaction energy (kcal/mol) | kind |
|---|---|---|
| C/C=C/CC=N.F | 16.4 | loss of hydrogen fluoride |
| C=CCCC=N.F | 18.3 | loss of hydrogen fluoride |
| N[C@H]1CC[C@H](F)C1 | -8.8 |  |
| C#N.CCC(C)F | 9.2 | loss of hydrogen cyanide |


C=C(C)C1=CC(N)N/C1=C\C

| product | reaction energy (kcal/mol) | kind |
|---|---|---|
| C=C(C)C1=CC=N/C1=C\C.N | 6.9 | loss of ammonia |
| C=C(C)/C(=C/C=N)C(=N)CC | 8.1 |  |
| C=C(C)C1=CC(N)N=C1CC | -4.5 |  |